Loss of water: 9 computed examples (gas phase, no zero-point energy; products apart; closed-shell steps only; machine-learned potential, ±0.03 eV)

(reaction energy; eV)
CN1CCN(C(N)CO)C1 | C=C(N)N1CCN(C)C1.O | +0.17
C/C=C(\Br)C(=O)C(C)O | C=CC(=O)/C(Br)=C/C.O | +0.70
C/C([SiH3])=C(/C)C(C)O | C=C/C(C)=C(\C)[SiH3].O | +0.46
C[C@@H](N)[C@@H](O)[C@H](O)PN | CC(N)/C(O)=C\PN.O | +0.28
C=C(C)C(C)C(C)(C)O | C=C(C)C(C)=C(C)C.O | +0.60
CC/C(O)=C/C(O)S | CCC(=O)CC=S.O | +0.27
CN(O)C1CSNCS1 | C=NC1CSNCS1.O | -1.01
C[C@H](C[C@@H](C)O)N=O | C=CCC(C)N=O.O | +0.69
C[C@@]([SiH3])(S)C[C@@H](O)C=C=N | CC([SiH3])(S)C/C=C/C#N.O | -0.62